Reactions found by calculation (gas phase, no zero-point energy; relative to the pair in contact; products in contact; closed-shell steps only; from a machine-learned potential)

C[SH:3].FC(F)[CH2:1][S-:2] → C[S:3][SH:2].FC(F)[CH2-:1] (exchange): broken C1-S2, H4-S3; formed S2-H4, S2-S3; barrier 59.4 ± 0.5 kcal/mol   reaction energy 51.8 ± 0.5 kcal/mol

* * *

C#[C-:1].[FH:2] → [CH-]=[CH:1][F:2] (addition): broken H3-F2; formed C1-H3, C1-F2; barrier 24.5 ± 0.2 kcal/mol   reaction energy 20.8 ± 0.3 kcal/mol